Computed reactions and their energies (electronic energies, gas phase; reactants and products apart; ±0.9 kcal/mol)

{
 "reactant": "C1=CCC=C1.FC(F)(F)OC1CO1",
 "reactions_kcal_mol": [
  {
   "product": "FC(F)(F)O[C@@H]1O[C@@H]1[C@@H]1C=CCC1",
   "reaction_energy": -22.9,
   "type": "addition"
  },
  {
   "product": "FC(F)(F)O[C@@H]1C[C@@H]2C=C[C@@H](C2)O1",
   "reaction_energy": -41.7
  },
  {
   "product": "FC(F)(F)O[C@@]1([C@H]2C=CCC2)CO1",
   "reaction_energy": -22.8,
   "type": "addition"
  },
  {
   "product": "FC(F)(F)O[C@@H]1CO[C@@H]2C=C[C@H]1C2",
   "reaction_energy": -38.0
  }
 ]
}

* * *

{
 "reactant": "C1=CCC=C1.CS(=O)(=O)C1CO1",
 "reactions_kcal_mol": [
  {
   "product": "CS(=O)(=O)[C@@H]1C[C@H]2C=C[C@H](C2)O1",
   "reaction_energy": -42.3
  },
  {
   "product": "CS1(=O)(C2CO2)OC2C=CC1C2",
   "reaction_energy": 49.6,
   "type": "[4+2] cycloaddition"
  }
 ]
}

* * *

{
 "reactant": "C=[N+]=[N-].ClC1CO1",
 "reactions_kcal_mol": [
  {
   "product": "C=[N+](Cl)[N-]CC=O",
   "reaction_energy": 3.0
  },
  {
   "product": "N#N.[CH2-][Cl+]C1CO1",
   "reaction_energy": 20.2,
   "type": "substitution at carbon"
  },
  {
   "product": "C=N/N=C\\Cl.C=O",
   "reaction_energy": -15.2
  },
  {
   "product": "C=NN1OCC1Cl",
   "reaction_energy": 6.0
  },
  {
   "product": "C=NNC1(Cl)CO1",
   "reaction_energy": -19.3,
   "type": "addition"
  },
  {
   "product": "C=NN[C@@H]1O[C@H]1Cl",
   "reaction_energy": -21.0,
   "type": "addition"
  }
 ]
}

* * *

{
 "reactant": "C=[N+]=[N-].Fc1ccc(C2CO2)cc1",
 "reactions_kcal_mol": [
  {
   "product": "FC1=CC=C([C@@H]2CO2)[C@H]2CN=N[C@@H]12",
   "reaction_energy": -4.3,
   "type": "[3+2] cycloaddition"
  },
  {
   "product": "F[C@@]12C=CC([C@@H]3CO3)=C[C@@H]1N=NC2",
   "reaction_energy": -6.0,
   "type": "[3+2] cycloaddition"
  },
  {
   "product": "FC1=C[C@@H]2N=NC[C@]2([C@H]2CO2)C=C1",
   "reaction_energy": -3.3,
   "type": "[3+2] cycloaddition"
  },
  {
   "product": "FC1=C[C@@H]2CN=N[C@]2([C@H]2CO2)C=C1",
   "reaction_energy": -4.2,
   "type": "[3+2] cycloaddition"
  },
  {
   "product": "F[C@@]12C=CC([C@H]3CO3)=C[C@@H]1N=NC2",
   "reaction_energy": -5.3,
   "type": "[3+2] cycloaddition"
  },
  {
   "product": "FC1=C[C@@H]2N=NC[C@]2([C@@H]2CO2)C=C1",
   "reaction_energy": -3.0,
   "type": "[3+2] cycloaddition"
  },
  {
   "product": "FC1=C[C@@H]2CN=N[C@]2([C@@H]2CO2)C=C1",
   "reaction_energy": -2.7,
   "type": "[3+2] cycloaddition"
  },
  {
   "product": "F[C@@]12C=CC([C@@H]3CO3)=C[C@@H]1CN=N2",
   "reaction_energy": -7.6,
   "type": "[3+2] cycloaddition"
  },
  {
   "product": "C=NN1OCC1c1ccc(F)cc1",
   "reaction_energy": 5.9
  },
  {
   "product": "C=NN1CC(c2ccc(F)cc2)O1",
   "reaction_energy": 5.0
  }
 ]
}